Calculated reactions, lowest barriers found (gas phase, electronic energies; reactants and products apart; closed-shell steps only; ±0.6 kcal/mol)

CC(=N)CC1NCO1

| product | barrier (kcal/mol) | reaction energy (kcal/mol) | kind |
|---|---|---|---|
| C=O.CC(=N)CC=N | 37 | 6 | retro-[2+2] cycloaddition |
| C=N.CC(=N)CC=O | 44 | 4 | retro-[2+2] cycloaddition |
| C/C(N)=C/C1NCO1 | 67 | 2 | [1,3] hydrogen shift |

* * *

CN1CC(=O)O1

| product | barrier (kcal/mol) | reaction energy (kcal/mol) | kind |
|---|---|---|---|
| C=NC.O=C=O | 31 | -46 | retro-[2+2] cycloaddition |
| C/[N+]([O-])=C/C=O | 65 | 10 |  |
| CN1C=C(O)O1 | 94 | 33 | [1,3] hydrogen shift |

* * *

S=C1CCO1.S=C=CC(=S)Br

| product | barrier (kcal/mol) | reaction energy (kcal/mol) | kind |
|---|---|---|---|
| S=C(Br)/C=C(\S)SC1=CCO1 | 19 | -2 | addition |
| S=C=C=C(Br)SC1(S)CCO1 | 24 | 7 | addition |
| S=C(Br)C#CSC1(S)CCO1 | 31 | 9 | addition |

* * *

C=CCC[O+](C)[BH2-]O

| product | barrier (kcal/mol) | reaction energy (kcal/mol) | kind |
|---|---|---|---|
| C.C=CCCOBO | 62 | -49 | loss of methane |
| C=CCC.COBO | 64 | -43 |  |
| CC1CC[O+]([BH2-]O)C1 | 93 | -22 |  |